Hydrogen shift: 10 computed examples (electronic energies, gas phase; closed-shell steps only; ±2 kJ/mol)

barrier in kJ/mol
CCC1=C([O-])C[NH2+]C1=O → CCC1C(=O)CNC1=O: 197
CCN1C=C(C)CN1 → CC[N+]1=CC(C)C[N-]1: 211
CC1=C(NO)NCN1 → CC1=C(NO)[N-]C[NH2+]1: 250
CC1=C(NO)NCN1 → CC1=C(NO)[NH2+]C[N-]1: 253
C=C1C=C(Cl)SC1 → C=C1[CH-][S+]=C(Cl)C1: 297
C=C1CCNC1SC → C=C1[CH-]C[NH2+]C1SC: 305
C[C@@]12CC[C@@H](C1)N[C@@H]2Cl → C[C@]12[CH-][C@H](CC1)[NH2+][C@@H]2Cl: 329
CCN1CCCC1=S → CC[NH+]1CCC=C1[S-]: 353
O=C[C@@]12N[C@@H](CO1)C[C@@H]2O → O=C[C@@]12[NH2+][C@@H]([CH-]O1)C[C@@H]2O: 367
CSC1CCO1 → CSC1[CH-]C[OH+]1: 380